[1,3] shift of a group: 13 computed examples (gas phase, no zero-point energy; closed-shell steps only; from a machine-learned potential)

(barrier, reaction energy; kJ/mol)
CN1C(=O)N1C=O | Cn1ncoc1=O | 51 ± 2 | -205 ± 2
CN1N/C1=N\F | CN1C(=N)N1F | 93 ± 9 | -22 ± 2
CCOC1C=CON1 | CCO[C@H]1N[C@H]1C=O | 147 ± 9 | -80 ± 2
C=C(NC)OC(=O)Cl | CNC(=O)CC(=O)Cl | 150 ± 2 | -109 ± 2
COOCOC=S | COOCSC=O | 165 ± 2 | -35 ± 2
C[BH2-]/[NH+]=C\OC(F)(F)F | BNC(C)OC(F)(F)F | 171 ± 3 | -144 ± 3
CC#CC(F)(Br)OC=N | CC(Br)=C=C(F)OC=N | 176 ± 3 | +2 ± 3
C=C=C/C(C)=C(/OC)OCC | C=C=CC(C)(CC)C(=O)OC | 192 ± 9 | -133 ± 2
FC(=S)OC1NN1 | O=C(F)SC1NN1 | 240 ± 2 | -54 ± 2
C/C(Cl)=C(\Br)C(F)=S | CC(F)(Cl)C(Br)=C=S | 246 ± 2 | +22 ± 2
CCOC(F)(Br)NN | CC[NH+](N)C([O-])(F)Br | 255 ± 2 | +6 ± 2
CS/C(C)=N/N | CC(=S)N(C)N | 259 ± 2 | -7 ± 2
C=C(C#N)CO | C=C=C=NCO | 372 ± 2 | +180 ± 2